Isomers by computed energy, kJ/mol (gas phase, no zero-point energy; best shapes found; ±3 kJ/mol)

isomer,energy
C=C(C)C/N=C(/CCC=O)OC,0
C=C1CN[C@@](C[C@@H]2CO2)(OC)C1,76
C=C(C)C/N=C(/CC1CO1)OC,98

isomer,energy
CC(C)(C)C(N)(F)CCl,0
CC(C)(C)[C@@H](N)[C@H](F)Cl,47
CC(C)(C)C([NH3+])(F)[CH-]Cl,300